Reactions found by calculation (electronic energies, gas phase; products apart; machine-learned potential)

C/C=C1/N(C)CS[NH:2][O:1]1>>C/C=C(/N(C)C[S+]=[NH:2])[O-:1]
broken O1-N2
Ea = 67 ± 9 kJ/mol   energy change -22 ± 9 kJ/mol


O=CC(CBr)[C:1]1(Cl)[O:2][CH2:3][O:4]1>>O=CC(CBr)[C:1](Cl)=[O:4].[O:2]=[CH2:3]
broken C1-O2, C3-O4
Ea = 171 ± 3 kJ/mol   energy change -21 ± 3 kJ/mol

O=C[CH:1](C1(Cl)OCO1)[CH2:2][Br:3]>>O=C[C:1](C1(Cl)OCO1)=[CH2:2].[BrH:3]
broken C1-H4, C2-Br3; formed Br3-H4
Ea = 239 ± 3 kJ/mol   energy change 78 ± 3 kJ/mol

ClC1([CH:2](C=[O:1])CBr)OCO1>>ClC1(/[C:2](=C\[OH:1])CBr)OCO1
broken C2-H3; formed O1-H3
Ea = 286 ± 3 kJ/mol   energy change 17 ± 3 kJ/mol


CC(N)C(=C=C=[O:2])[OH:1]>>CC(N)C(C#C[OH:2])=[O:1]
broken O1-H3; formed O2-H3
Ea = 215 ± 2 kJ/mol   energy change 75 ± 2 kJ/mol

CC([NH2:1])[C:2](O)=[C:3]=C=O>>C[C@H]1[NH:1][C@:2]1(O)[CH:3]=C=O
broken N1-H4; formed N1-C2, C3-H4
Ea = 251 ± 9 kJ/mol   energy change 43 ± 2 kJ/mol

N[CH:2]([CH3:1])[C:3](O)=C=[C:4]=O>>N[CH:2]=[CH2:1].O=[CH:4]C#[C:3]O
broken C1-H5, C2-C3; formed C4-H5
Ea = 316 ± 2 kJ/mol   energy change 195 ± 2 kJ/mol

CC(C(O)=[C:2]=[C:3]=O)[NH2:1]>>CC1C(O)=[CH:2][C:3](=O)[NH:1]1
broken N1-H4; formed N1-C3, C2-H4
Ea = 326 ± 2 kJ/mol   energy change -171 ± 2 kJ/mol

C[CH:1](N)[C:2](=C=C=O)[OH:3]>>C[CH2:1]N.O=C=C=[C:2]=[O:3]
broken C1-C2, O3-H4; formed C1-H4
Ea = 345 ± 2 kJ/mol   energy change 4 ± 2 kJ/mol

C[CH:1](N)[C:2](=C=C=O)[OH:3]>>C[C:1](N)=[C:2]=C=C=O.[OH2:3]
broken C1-H4, C2-O3; formed O3-H4
Ea = 377 ± 2 kJ/mol   energy change 131 ± 2 kJ/mol